Calculated reactions, lowest barriers found (electronic energies, gas phase; products apart; machine-learned potential)

{"reactant": "CC(=O)Nc1cccnc1OO", "reactions_ev": [{"product": "CC(=O)/N=C1\\C=CC=NC1=O.O", "barrier": 0.85, "reaction_energy": -0.6, "error": 0.1, "type": "loss of water"}, {"product": "C/C(O)=N\\c1cccnc1OO", "barrier": 2.02, "reaction_energy": 0.49, "error": 0.04, "type": "[1,3] hydrogen shift"}, {"product": "C.O=C=Nc1cccnc1OO", "barrier": 3.75, "reaction_energy": 0.74, "error": 0.04, "type": "loss of methane"}, {"product": "C=C=O.N=C1C=CC=NC1OO", "barrier": 4.24, "reaction_energy": 3.12, "error": 0.04, "type": "loss of ketene"}]}